Easiest reactions found, calculated (gas phase, electronic energies; reactants and products apart; closed-shell steps only; from a machine-learned potential)

**O=NC[SiH3]**

| product | reaction energy (kJ/mol) | barrier (kJ/mol) |
|---|---|---|
| C=NO[SiH3] | -136 ± 1 | 106 ± 1 |
| O=[NH+]C[SiH2-] | +115 ± 9 | 186 ± 1 |
| O/N=C\[SiH3] | -57 ± 1 | 226 ± 1 |

**COC(=C=NN=C=O)CS**

| product | reaction energy (kJ/mol) | barrier (kJ/mol) |
|---|---|---|
| COC1(/C=N\N=C=O)CS1 | -68 ± 3 | 120 ± 3 |

**C[C@@]12CCC[C@@H](C1)[C@@H]2O**

| product | reaction energy (kJ/mol) | barrier (kJ/mol) |
|---|---|---|
| C[C@H]1CCC[C@H](C=O)C1 | -65 ± 2 | 318 ± 2 |
| CC1(C=O)CCCCC1 | -67 ± 2 | 320 ± 2 |

**[BH3-][OH+]C(=O)COCOC**

| product | reaction energy (kJ/mol) | barrier (kJ/mol) |
|---|---|---|
| BO.COCOCC=O | -87 ± 3 | 92 ± 3 |
| BO.COCOC(C)=O | -200 ± 3 | 351 ± 3 |

**CC1=CO[C@@](C)(O)[C@H]1C**

| product | reaction energy (kJ/mol) | barrier (kJ/mol) |
|---|---|---|
| CC(=O)[C@@H](C)[C@H](C)C=O | -14 ± 2 | 164 ± 2 |
| CC(=O)C(C)/C(C)=C\O | +9 ± 2 | 175 ± 2 |
| C=C(O)C(C)/C(C)=C\O | +65 ± 2 | 224 ± 2 |
| C=C1OC=C(C)C1C.O | +81 ± 2 | 278 ± 2 |
| C=C(O)[C@@H](C)[C@@H](C)C=O | +43 ± 2 | 289 ± 2 |
| C/C(O)=C(/C)C(C)C=O | +40 ± 2 | 295 ± 2 |

**C#CC(O)F.C#CSCO**

| product | reaction energy (kJ/mol) | barrier (kJ/mol) |
|---|---|---|
| C#CC(F)OC(=C)SCO | -119 ± 3 | 198 ± 3 |
| C#CC(F)O/C=C/SCO | -115 ± 3 | 212 ± 3 |

**B1CCNC1.ON=C1SS1**

| product | reaction energy (kJ/mol) | barrier (kJ/mol) |
|---|---|---|
| O/N=C(/S[S-])[NH+]1CBCC1 | -91 ± 3 | 58 ± 3 |
| O/N=C1/SS[BH-]2CC[NH+]1C2 | -197 ± 3 | 59 ± 3 |

**C=C=C(C(=C)C)C(C)C**

| product | reaction energy (kJ/mol) | barrier (kJ/mol) |
|---|---|---|
| C=C1CC(C)=C1C(C)C | -27 ± 2 | 154 ± 2 |